[R]C(C)Br with fluoride (substitution at carbon): computed barriers against R (gas phase, electronic energies; relative to the pair in contact; products in contact; lowest routes found)

R = 4-methylphenyl: Cc1ccc(C(C)Br)cc1.[F-] → Cc1ccc(C(C)F)cc1.[Br-]

| R | barrier (eV) | reaction energy (eV) |
|---|---|---|
| acetyl | 0.11 ± 0.02 | -1.16 ± 0.03 |
| 4-methoxyphenyl | 0.45 ± 0.04 | -1.29 ± 0.04 |
| oxiranyl | 0.51 ± 0.03 | -1.33 ± 0.03 |
| 4-methylphenyl | 0.42 ± 0.03 | -1.33 ± 0.03 |
| methoxy | 0.13 ± 0.02 | -1.44 ± 0.02 |
| H | 0.15 ± 0.02 | -1.27 ± 0.02 |
| chloromethyl | 0.46 ± 0.02 | -1.34 ± 0.02 |
| cyano | 0.39 ± 0.02 | -1.16 ± 0.03 |
| 4-fluorophenyl | 0.44 ± 0.03 | -1.30 ± 0.04 |
| methylsulfonyl | 0.71 ± 0.03 | -1.08 ± 0.03 |